Loss of water: 15 computed examples (gas phase, no zero-point energy; products apart; closed-shell steps only; machine-learned potential, ±0.6 kcal/mol)

barrier, reaction energy in kcal/mol
- C=C1C(C)=C(C)CNC1(N)O → C=C1C(=N)NCC(C)=C1C.O: 38, 6
- C=C(CCl)[C@]1(N)CC[C@H](O)N1 → C=C(CCl)C1(N)CC=CN1.O: 56, 15
- CC/C=C(/C)COC(C)O → C=COC/C(C)=C\CC.O: 68, 20
- CN(O)C(N)(O)C(N)=O → CN(O)C(=N)C(N)=O.O: 50, 11
- CCC(C)/C(O)=C(\C)N → CCC(C)=C=C(C)N.O: 82, 27
- O=C(O)C1CO1 → O.O=C=C1CO1: 85, 60
- OCCOC(F)Cl → C=COC(F)Cl.O: 75, 12
- N/C=C1/CCC(=O)C1P(N)O → N=PC1C(=O)CC/C1=C/N.O: 48, 41
- C=C(CCO)SCF → C=CC(=C)SCF.O: 69, 10
- C/C=C(/C)C(O)[SiH](C)C → C=C/C(C)=C/[SiH](C)C.O: 64, 5
- C/C(N)=C/N=C(\C)O → C=C=N/C=C(/C)N.O: 84, 35
- CCC[C@H](C)[C@H](C)CO → C=C(C)C(C)CCC.O: 71, 8
- CCC(O)(SC)SN → C/C=C(\SC)SN.O: 70, 15
- CNCC(Cl)CO → C=C(Cl)CNC.O: 77, 13
- C=C(O)CCN(C)C → C=C1CCN(C)C1.O: 104, 3